Isomers by computed energy, kcal/mol (gas phase, no zero-point energy; best shapes found; from a machine-learned potential, ±0.8 kcal/mol)

CO[C@@H](C)N(C)[C@H](S)NC=S  0.0
CO[C@@H](C)N(C)[C@H](S)/N=C/S  7.4
COC(C)[NH+](C)C([S-])/N=C/S  16.2

---

C[C@@]1(N)CSC(=O)[C@@]1(O)CS  0.0
N[C@@](CS)(CC=O)[C@]1(O)CS1  29.3
C=C(O)C(O)(CS)C(=N)CS  31.9
N[C@@]1(CS)CC(=O)[C@@]1(O)CS  32.2